Calculated reactions (gas phase, no zero-point energy)

Reactions of C/C=C1/SC1F

| product | barrier (eV) |
|---|---|
| CC1S/C1=C/F | 1.44 ± 0.09 |
| C[C@@H]1C(=S)[C@@H]1F | 1.66 ± 0.02 |
| C=CC(=S)CF | 2.63 ± 0.09 |
| CC=C=C(F)S | 2.85 ± 0.09 |
| C=CC1=CS1.F | 3.39 ± 0.02 |